Calculated reactions, lowest barriers found (electronic energies, gas phase; relative to separate molecules; products apart, ions in contact; from a machine-learned potential)

reaction, barrier, reaction energy (kJ/mol)
Cl.NCc1cccs1>>NCC1(Cl)CC=CS1,135 ± 2,4 ± 2
Cl.NCc1cccs1>>NCC1(Cl)C=CCS1,138 ± 2,4 ± 2
Cl.NCc1cccs1>>NCC1=CC(Cl)CS1,143 ± 2,1 ± 2
Cl.NCc1cccs1>>NC[C@H]1SC=C[C@@H]1Cl,151 ± 2,5 ± 2
Cl.NCc1cccs1>>NC[C@H]1C=C[C@H](Cl)S1,155 ± 2,13 ± 2
Cl.NCc1cccs1>>NCC1=CCC(Cl)S1,164 ± 3,6 ± 2
COCN.Cl>>C=[NH2+].CO.[Cl-],30 ± 2,18 ± 1
COCN.Cl>>CO.NCCl,102 ± 2,-6 ± 1
COCN.Cl>>COCCl.N,165 ± 2,-3 ± 1
COCN.Cl>>COC=N.Cl.[H][H],174 ± 2,88 ± 1
COCN.Cl>>CCl.NCO,243 ± 2,-15 ± 2
CC(=O)CN.Cl>>CC(O)(Cl)CN,80 ± 2,-54 ± 2
CC(=O)CN.Cl>>C.NCC(=O)Cl,233 ± 2,-12 ± 2
CC(=O)CN.Cl>>CC(=O)Cl.CN,235 ± 2,7 ± 2
CC(=O)CN.Cl>>CC(=O)CCl.N,238 ± 2,-2 ± 2
Cl.NCCN>>CN.NCCl,223 ± 2,13 ± 1
Cl.NCCN>>NCCNCl.[H][H],375 ± 1,184 ± 1
Cl.NCF>>C=[NH2+].F.[Cl-],42 ± 1,5 ± 1
Cl.NCF>>Cl.N=CF.[H][H],235 ± 1,127 ± 1
Cl.NCF>>FCCl.N,256 ± 1,26 ± 1
Cc1ccc(CN)cc1.Cl>>CC1=CCC(Cl)(CN)C=C1,174 ± 3,52 ± 3
Cc1ccc(CN)cc1.Cl>>CC1=CC=C(CN)C(Cl)C1,177 ± 3,46 ± 3
Cc1ccc(CN)cc1.Cl>>CC1(Cl)C=CC(CN)=CC1,183 ± 3,55 ± 3
Cc1ccc(CN)cc1.Cl>>C[C@H]1C=CC(CN)=C[C@@H]1Cl,197 ± 3,63 ± 3